CN(C)c1ccco1 with 8 partners: lowest calculated barriers found (electronic energies, gas phase; relative to separate molecules; machine-learned potential, ±3 kJ/mol)

| partner | products | barrier (kJ/mol) | reaction energy (kJ/mol) |
|---|---|---|---|
| hydrogen bromide | CN(C)C1(Br)CC=CO1 | 11 | -37 |
| hydrogen chloride | CN(C)C1(Cl)CC=CO1 | 29 | -23 |
| formonitrile oxide | C[N+](C)=C1OC=CC1/C=N\[O-] | 59 | 3 |
| 2-methoxybutadiene | C=C(OC)[C@@H]1C[C@@H]2C=C[C@@]1(N(C)C)O2 | 80 | -47 |
| formic acid | CN(C)C1=CC(OC=O)CO1 | 84 | -16 |
| methyl vinyl ether | CO[C@@H]1C[C@]2(N(C)C)C=C[C@H]1O2 | 113 | -37 |
| phosphine | CN(C)C1(P)C=CCO1 | 142 | -2 |
| methanol | COC1(N(C)C)C=CCO1 | 180 | -15 |